Calculated reactions (gas phase, electronic energies; products apart; closed-shell steps only; ±0.7 kcal/mol)

reactant: C[C@@H]1C[C@@H](C)[C@H:1]([CH2:2][Br:3])C1
product: C[C@@H]1C[C@@H](C)[C:1](=[CH2:2])C1.[BrH:3]
bonds: broken C1–H4, C2–Br3; formed Br3–H4
reaction energy: +20 kcal/mol
barrier: 56 kcal/mol